Computed reactions, easiest found (electronic energies, gas phase; reactants and products apart; closed-shell steps only; from a machine-learned potential)

reaction, barrier, reaction energy (kcal/mol)
C=C/C=C(\N)C(=O)C(F)(F)F>>C/C=C\C(=N)C(=O)C(F)(F)F,34.2 ± 0.8,7.6 ± 0.8
C=C1C=NO/C(=C(/C)OC)N1>>C=C(OC)[C@@]12N[C@]1(C)C=NO2,48.3 ± 0.8,0.5 ± 0.8
C=C1C=NO/C(=C(/C)OC)N1>>C=C1C=NOC(C(C)OC)=N1,55.2 ± 0.8,-17.1 ± 0.8
CC(=O)OCC(=O)/C=C(\C)[O-]>>C=C([O-])OCC(=O)CC(C)=O,36.8 ± 0.5,19.9 ± 0.5
CCC1CCC1=C=O>>C/C=C/CCC#CO,57.8 ± 0.3,23.5 ± 0.3
CCC1CCC1=C=O>>C=C=C=O.C=CCC,61.9 ± 2.0,35.4 ± 0.3
CCC1CCC1=C=O>>CCC1=C(C=O)CC1,79.5 ± 0.3,-4.7 ± 0.3
CCC1CCC1=C=O>>CC[C@@H]1[C@H]2C[C@@H]12.[C-]#[O+],80.1 ± 0.4,19.4 ± 0.3
CCC1CCC1=C=O>>CCC1CC=C1C=O,82.8 ± 0.3,-2.0 ± 0.3
C=C(F)/C=N\C.CC1(Cl)CN1O>>C/N=C\[C@@](C)(F)ON1C[C@@]1(C)Cl,47.4 ± 0.9,-24.3 ± 0.8
CN/C(CN)=C(/CF)SC>>C.C/N=C(\CN)C(=S)CF,61.1 ± 0.7,18.1 ± 0.7
C=C1SC2CN1P(C)C2=O>>C=PC(=O)C1CN=C(C)S1,37.1 ± 0.8,8.0 ± 0.7
C=C1SC2CN1P(C)C2=O>>C#CN1CC(S)C(=O)P1C,64.3 ± 0.7,31.0 ± 0.7
C=C1SC2CN1P(C)C2=O>>CP1C2=CCN1C(=S)CO2,88.1 ± 0.7,69.9 ± 0.8
C=C(F)[C@@H]1C[C@H]1C>>CC1C=C(F)CC1,57.8 ± 2.1,-20.0 ± 0.5
C=C(F)[C@@H]1C[C@H]1C>>C/C=C/C=C(\C)F,64.0 ± 2.1,-10.5 ± 0.5
C=C(F)[C@@H]1C[C@H]1C>>C=C(C)/C=C(\C)F,65.6 ± 2.1,-8.2 ± 0.5
C=C(F)[C@@H]1C[C@H]1C>>C=CC(C)C(=C)F,81.9 ± 2.1,-3.3 ± 0.5
C=C(F)[C@@H]1C[C@H]1C>>C=C=C1CC1C.F,82.3 ± 0.5,36.7 ± 0.5
C=C(F)[C@@H]1C[C@H]1C>>C=C=CC(C)CF,82.8 ± 0.5,9.4 ± 0.5
CO[C@@]1(N)SN=NC[C@H]1C>>COC(=N)C(C)CNN=S,31.3 ± 0.7,2.6 ± 0.7
CO[C@@]1(N)SN=NC[C@H]1C>>COC(=N)C(C)C/N=N\S,32.7 ± 0.7,3.3 ± 0.7
CO[C@@]1(N)SN=NC[C@H]1C>>CO/C(N)=C(/C)C/N=N\S,44.2 ± 0.7,16.8 ± 0.7
CO[C@@]1(N)SN=NC[C@H]1C>>CC1CN=NSC1=N.CO,51.2 ± 0.7,12.3 ± 0.7
C/C(N)=N\C(S)CO>>C/C(N)=[NH+]\C([S-])CO,29.8 ± 0.6,12.9 ± 0.6
C/C(N)=N\C(S)CO>>C[C@@]1(N)N[C@H](S)CO1,46.6 ± 0.6,0.7 ± 0.6
C/C(N)=N\C(S)CO>>CC(=N)NC(S)CO,48.0 ± 0.6,3.2 ± 0.6
C/C(N)=N\C(S)CO>>C=C(N)/N=C/CO.S,50.4 ± 0.6,27.9 ± 0.6
C/C(N)=N\C(S)CO>>C=O.CC(N)/N=C/S,67.0 ± 0.6,30.3 ± 0.6
C=C/C=C(\C(=O)CF)P(C)C>>CP(C)C1=C(CF)OCC=C1,25.4 ± 0.8,-3.5 ± 0.8
C=C/C=C(\C(=O)CF)P(C)C>>CP(C)C1(C(=O)CF)C=CC1,46.8 ± 0.8,9.7 ± 0.8
C=C/C=C(\C(=O)CF)P(C)C>>CP(C)[C@@]12C=CC[C@]1(CF)O2,52.8 ± 2.1,5.7 ± 0.8
C=C/C=C(\C(=O)CF)P(C)C>>C=C/C=C(\C(O)=C/F)P(C)C,67.7 ± 0.8,12.1 ± 0.8
C[SiH2]N1CN1.N#COCO>>C[SiH](/N=C/OCO)N1CN1,27.9 ± 0.7,-45.6 ± 0.7
C[SiH2]N1CN1.N#COCO>>C[SiH2]N1CN1C(=N)OCO,48.1 ± 0.7,-26.4 ± 0.7